Easiest reactions found, calculated (gas phase, no zero-point energy; products apart; closed-shell steps only; machine-learned potential)

Reactant: NO[C@@H]1[C@H]2COC[C@H]21
Product: NOCC1=CCOC1
Barrier: 3.06 ± 0.03 eV
Reaction energy: -0.27 ± 0.02 eV

* * *

Reactant: C=C[SiH2]C(=C)SC(C)CS
Product: C=C[SiH2][C@H](C)S[C@H](C)C=S
Barrier: 2.11 ± 0.03 eV
Reaction energy: -0.04 ± 0.03 eV

Reactant: C=C[SiH2]C(=C)SC(C)CS
Product: C=C[SiH2][C@H]1CSC[C@H](C)S1
Barrier: 2.42 ± 0.09 eV
Reaction energy: -0.75 ± 0.03 eV

Reactant: C=C[SiH2]C(=C)SC(C)CS
Product: C=C[SiH2]C(=C)SCC.C=S
Barrier: 3.58 ± 0.03 eV
Reaction energy: 1.22 ± 0.03 eV